Calculated reactions (gas phase, no zero-point energy; reactants and products apart; closed-shell steps only)

O=C[C:3]([O:2]C#[CH:1])([NH2:4])[NH2:5] → C(=[CH2:1])=[O:2].O=C[C:3](=[NH:4])[NH2:5] (loss of ketene): broken O2–C3, N4–H6, N5–H7; formed C1–H7, N5–H6; barrier 237 ± 2 kJ/mol; ΔE -114 ± 2 kJ/mol

C#COC(N)([NH2:1])[CH:2]=[O:3] → C#CO[C@]1(N)[NH:1][C@H:2]1[OH:3] (rearrangement): broken N1–H4; formed N1–C2, O3–H4; barrier 269 ± 2 kJ/mol; ΔE 82 ± 2 kJ/mol

* * *

Cc1c(O)c(Cl)[n:2][nH:1]1 → Cc1c(O)c(Cl)[nH:2][n:1]1 ([1,5] hydrogen shift): broken N1–H3; formed N2–H3; barrier 209 ± 2 kJ/mol; ΔE 8 ± 2 kJ/mol

C[c:1]1c(O)c(Cl)n[nH:2]1 → C[CH:1]1C(O)=C(Cl)N=[N:2]1 ([1,5] hydrogen shift): broken N2–H3; formed C1–H3; barrier 217 ± 2 kJ/mol; ΔE 99 ± 2 kJ/mol

C[c:1]1[nH]nc(Cl)c1[OH:2] → C[CH:1]1NN=C(Cl)C1=[O:2] (rearrangement): broken O2–H3; formed C1–H3; barrier 309 ± 3 kJ/mol; ΔE 51 ± 2 kJ/mol

Oc1c(Cl)n[nH:2]c1[CH3:1] → OC1=C(Cl)[N-][NH2+:2]C1=[CH2:1] ([1,3] hydrogen shift): broken C1–H3; formed N2–H3; barrier 420 ± 2 kJ/mol; ΔE 255 ± 2 kJ/mol

* * *

CC[SiH:3]1/C(=C\[CH3:1])[O:2]1 → CC[SiH2:3]C(C=[CH2:1])=[O:2] (rearrangement): broken C1–H4, O2–Si3; formed Si3–H4; barrier 236 ± 2 kJ/mol; ΔE 13 ± 2 kJ/mol

C/C=C1/[O:1][SiH:2]1[CH2:3]C → C/C=C([OH:1])\[SiH:2]=[CH:3]/C (rearrangement): broken O1–Si2, C3–H4; formed O1–H4; barrier 281 ± 2 kJ/mol; ΔE 120 ± 2 kJ/mol

* * *

C[CH:1](C)/[CH:2]=C\C=[O:3] → C[C:1]1(C)[CH2:2]C=C[O:3]1 (rearrangement): broken C1–H4; formed C1–O3, C2–H4; barrier 243 ± 1 kJ/mol; ΔE -21 ± 1 kJ/mol

* * *

C[C@]1(C#N)C[C@H:1]2[CH2:2][C@@:3]12C → CC1(C#N)C[C:1]([CH3:2])=[C:3]1C (rearrangement): broken C1–H4, C2–C3; formed C2–H4; barrier 286 ± 9 kJ/mol; ΔE -39 ± 3 kJ/mol

C[C@:1]1(C#[N:2])C[C@H]2C[C@:3]21[CH3:4] → C[C:1](=C=[NH:2])CC1C[C:3]1=[CH2:4] (rearrangement): broken C1–C3, C4–H5; formed N2–H5; barrier 339 ± 3 kJ/mol; ΔE 154 ± 3 kJ/mol

C[C@:1]1(C#[N:2])C[C@H]2[CH2:3][C@:4]21C → C[C:1](=C=[NH:2])CC1[CH:3]=[C:4]1C (rearrangement): broken C1–C4, C3–H5; formed N2–H5; barrier 340 ± 3 kJ/mol; ΔE 197 ± 3 kJ/mol

* * *

CCC#CC(OC)C(=[O:1])[SH:2] → CCC#CC(OC)C([OH:1])=[S:2] ([1,3] hydrogen shift): broken S2–H3; formed O1–H3; barrier 144 ± 3 kJ/mol; ΔE 13 ± 3 kJ/mol

CC[C:1]#C[CH:2](OC)[C:3](=O)[SH:4] → CC[CH:1]=C=[CH:2]OC.O=[C:3]=[S:4] (fragmentation): broken C2–C3, S4–H5; formed C1–H5; barrier 158 ± 3 kJ/mol; ΔE -40 ± 3 kJ/mol

CC[C:1]#C[CH:2](C(=O)S)[O:3][CH3:4] → CC[CH:1]=C=[CH:2]C(=O)S.[O:3]=[CH2:4] (loss of formaldehyde): broken C2–O3, C4–H5; formed C1–H5; barrier 195 ± 3 kJ/mol; ΔE 24 ± 3 kJ/mol

CC[C:1]#C[CH:2](OC)[C:3](S)=[O:4] → CC[C:1]1=C=[C:2](OC)[CH:3](S)[O:4]1 (rearrangement): broken C2–H5; formed C1–O4, C3–H5; barrier 271 ± 3 kJ/mol; ΔE 99 ± 3 kJ/mol

* * *

C1OCC1[O:4][F:3].F[CH:1]1NOC1=[S:2] → F[C:1]1=C([S:2][O:4]C2COC2)ON1.[FH:3] (exchange): broken C1–H5, F3–O4; formed S2–O4, H5–F3; barrier 72 ± 4 kJ/mol; ΔE -208 ± 4 kJ/mol

* * *

CC(N)/C(N=[C:2]=N)=[CH:1]\C → C[C@H](N)C1=N[C:2](=N)[C@H:1]1C (ring closure (ring of 4)): formed C1–C2; barrier 166 ± 3 kJ/mol; ΔE 20 ± 3 kJ/mol

CC(N)/C(N=C=[NH:2])=[CH:1]\C → CC(N)/C(=N/C#[N:2])[CH2:1]C ([1,5] hydrogen shift): broken N2–H3; formed C1–H3; barrier 205 ± 3 kJ/mol; ΔE -45 ± 3 kJ/mol

CC(/C(N=[C:2]=N)=[CH:1]\C)[NH2:3] → CC1C([CH2:1]C)=N[C:2](=N)[NH:3]1 (rearrangement): broken N3–H4; formed C1–H4, C2–N3; barrier 295 ± 3 kJ/mol; ΔE -115 ± 3 kJ/mol

CC(N)/[C:2](=C\[CH3:1])N=[C:3]=[NH:4] → C[C@H](N)[C@@:2]1(C=[CH2:1])N=[C:3]1[NH2:4] (rearrangement): broken C1–H5; formed C2–C3, N4–H5; barrier 302 ± 3 kJ/mol; ΔE 77 ± 3 kJ/mol

C/C=[C:1](/N=[C:2]=N)[CH:3](N)[CH3:4] → CC=[C:1]=N[CH:2]=N.N[CH:3]=[CH2:4] (fragmentation): broken C1–C3, C4–H5; formed C2–H5; barrier 303 ± 3 kJ/mol; ΔE 152 ± 3 kJ/mol